[4+2] cycloaddition: 8 computed examples (electronic energies, gas phase; relative to separate molecules; closed-shell steps only; ±0.8 kcal/mol)

barrier, reaction energy in kcal/mol
- Cc1ccc[nH]1.O=NC1=NC1Cl → C[C@]12C=C[C@H](N1)N1[C@H](Cl)[C@]12N=O: 6.1, -8.0
- C=C=CC#CS.O=C1C=CO1 → C=C1C=C=C(S)[C@H]2C(=O)O[C@@H]12: 16.6, -51.9
- C/C=C(\C)BS.C=C(N)C(O)=S → C[C@H]1SC(O)=C(N)C[C@]1(C)BS: 16.9, -20.0
- C=C=CC#CS.O=C1C=CO1 → C=C1C=C=C(S)[C@H]2OC(=O)[C@@H]12: 17.7, -50.8
- C=C/C=C/F.C=C1NC1=C=O → O=C1CC(/C=C/F)CC2=C1N2: 23.2, -20.4
- C#CC(O)[SiH3].C=C1C=CC1S → O[C@H]([SiH3])C1=CCC2=C[C@@H]1[C@@H]2S: 34.3, -12.2
- C=C(F)OC=S.S=c1nc[nH]o1 → C=C(F)O[C@H]1SSC2=N[C@H]1NO2: 42.3, +22.2
- N#COC(=O)S.O=c1ccsn1O → O=C(S)OC1=NC2C=C(O1)N(O)S2: 62.9, +51.4